[1,3] shift of a group, calculated (gas phase, electronic energies; closed-shell steps only; machine-learned potential)

(barrier, reaction energy; kJ/mol)
C#CC(=C=O)C(N)N | C#C/C(=C\N)C(N)=O | 75 ± 2 | -141 ± 2
C#CC(Cl)(OC)C(C)C | COC=C=C(Cl)C(C)C | 284 ± 3 | +8 ± 3
CN1[C@@H]2C=C(F)[C@H]1CC2 | CN1[C@@H]2C(F)=CCC[C@@H]21 | 230 ± 9 | +20 ± 3
O=NC(O)C(=O)F | O=C(F)O/N=C/O | 223 ± 2 | -95 ± 2
C=C1C[C@@H]2O[C@H]12 | C1=C2COC1C2 | 302 ± 2 | +236 ± 1